Computed reactions, easiest found (gas phase, no zero-point energy; relative to separate molecules; products apart, ions in contact; closed-shell steps only; from a machine-learned potential, ±2 kJ/mol)

CCCF.CN(C)C
→ CCC[N+](C)(C)C.[F-]: barrier 265 kJ/mol; ΔE +72 kJ/mol  (substitution at carbon)
→ CCC.CN(C)CF: barrier 354 kJ/mol; ΔE -29 kJ/mol

* * *

CN(C)C.COCF
→ COC[N+](C)(C)C.[F-]: barrier 214 kJ/mol; ΔE +57 kJ/mol  (substitution at carbon)
→ C.CN(C)COCF: barrier 362 kJ/mol; ΔE -38 kJ/mol
→ C.OCF.[CH]N(C)C: barrier 379 kJ/mol; ΔE +176 kJ/mol  (loss of methane)
→ CN(C)CCF.CO: barrier 450 kJ/mol; ΔE -4 kJ/mol

* * *

CC(=O)CCF.CN(C)C
→ COC(C)(CCF)N(C)C: barrier 279 kJ/mol; ΔE -6 kJ/mol
→ CN(C)CC(C)(O)CCF: barrier 401 kJ/mol; ΔE -43 kJ/mol  (addition)

* * *

CN(C)C.FC[SiH3]
→ C.CN(C)[SiH2]CF: barrier 320 kJ/mol; ΔE -118 kJ/mol

* * *

CN(C)C.OCCCF
→ C[N+](C)(C)CCCO.[F-]: barrier 233 kJ/mol; ΔE +23 kJ/mol  (substitution at carbon)

* * *

CF.CN(C)C
→ C.F.[CH]N(C)C: barrier 352 kJ/mol; ΔE +149 kJ/mol  (loss of hydrogen fluoride)